Lowest calculated barriers found (gas phase, no zero-point energy; products apart)

reaction, barrier, reaction energy (kJ/mol)
C=C(N)OC(=O)C1CO1 >> C=C=N.O=C(O)C1CO1  147 ± 3  84 ± 3
C=C(N)OC(=O)C1CO1 >> C#CN.O=C(O)C1CO1  206 ± 3  143 ± 3
C=C(N)OC(=O)C1CO1 >> C=C(N)OC(=O)CC=O  235 ± 9  -98 ± 3
C=C(N)OC(=O)C1CO1 >> CC(N)=O.O=C=C1CO1  253 ± 3  137 ± 3
C=C(N)OC(=O)C1CO1 >> NC(=O)COCC=C=O  276 ± 9  -70 ± 3
C=C(N)OC(=O)C1CO1 >> C=C(N)OC(=O)C(C)=O  277 ± 9  -101 ± 3
C=CC=C=C(N)C(=C)C >> C=C/C=C1/CC(C)=C1N  137 ± 3  -37 ± 3
C=CC=C=C(N)C(=C)C >> C=C(C)/C(N)=C1\C=CC1  173 ± 3  -13 ± 3
C=CC=C=C(N)C(=C)C >> C=C(C)C(=N)C1=CC1C  222 ± 3  73 ± 3
C=CC=C=C(N)C(=C)C >> C=C/C=C\C(=N)C(=C)C  238 ± 3  -66 ± 3
C/C=C(/S)OC >> CC=C=S.CO  162 ± 2  78 ± 2
C/C=C(/S)OC >> CCC(=S)OC  186 ± 2  -72 ± 2
C/C=C(/S)OC >> CC(C)C(=O)S  238 ± 9  -128 ± 2